Loss of carbon dioxide, calculated (electronic energies, gas phase; closed-shell steps only; machine-learned potential, ±0.018 eV)

(barrier; eV)
CCC#CCC(=O)O → CC#CCC.O=C=O: 3.22
CC#CC#CCC(=O)O → C=C=CC#CC.O=C=O: 2.01
CC#CCC(=O)O → C=C=CC.O=C=O: 1.90
O=C(O)CC#CCC1CO1 → C=C=CCC1CO1.O=C=O: 1.94
O=C(O)CCC#CCl → CCC#CCl.O=C=O: 3.33
CC#CC#CCCC(=O)O → CC#CC#CCC.O=C=O: 3.49